Isomers, calculated energies in kcal/mol (gas phase, electronic energies; best shapes found; ±0.6 kcal/mol)

| isomer | energy |
|---|---|
| C[C@H](S)[C@H](C)C=O | 0.0 |
| C[C@H]1S[C@@]1(C)CO | 3.8 |
| C/C(=C/O)C(C)S | 5.2 |

| isomer | energy |
|---|---|
| C[C@H]1C[C@@H](C)N=C(Cl)N1 | 0.0 |
| C[C@H](N)C[C@H](C#N)CCl | 5.9 |
| C[C@H](N)C[C@H]1CC(Cl)=N1 | 28.8 |
| C=C(Cl)/N=C\CC(C)N | 30.9 |

| isomer | energy |
|---|---|
| CCC1COCN=C1C | 0.0 |
| C=C1NCOCC1CC | 8.2 |
| C=C(CC)C(=C)NCO | 14.3 |
| [CH-]=C1[NH2+]COCC1CC | 80.3 |

| isomer | energy |
|---|---|
| CNC(=O)C(Cl)C1(C)CC1 | 0.0 |
| C=C(NO)C(Cl)C1(C)CC1 | 58.7 |
| CC1([C@H](Cl)[C@@]2(C)NO2)CC1 | 59.6 |

| isomer | energy |
|---|---|
| C[C@H]1[C@H](CCl)CC[C@@H]1C | 0.0 |
| CCC(C)/C(C)=C/CCl | 17.0 |
| C[C@H]1CC[C@]1(C)CCCl | 19.6 |

| isomer | energy |
|---|---|
| CC(=S)/C=N/C(C)N | 0.0 |
| C=C(S)/C=N/C(C)N | 1.8 |
| CC(N)N1C=C(S)C1 | 24.9 |